Addition, calculated (gas phase, electronic energies; relative to separate molecules; closed-shell steps only; machine-learned potential)

(barrier; kcal/mol)
C/C=C/CF.C=C(O)SOC | CCC(CF)CC(=O)SOC | 26.6 ± 0.8
CC1=CC1[SiH3].NN(Cl)C(=O)O | CC1=C([SiH3])C1C(O)(O)N(N)Cl | 31.6 ± 0.8
C#CC1[C@H]2C[C@H]12.CC(Br)C=O | C[C@H](Br)[C@@H](O)C=C=C1[C@H]2C[C@H]12 | 32.3 ± 0.8
C=NOC(=C)N.CC1=CON1C#N | C=NOC(=N)C[C@H]1ON(C#N)[C@@H]1C | 35.1 ± 0.9
NC1=NN1.NNN=O | NC1(NNN=O)NN1 | 38.6 ± 0.6
CO/C=C/N=S.SCC1=C(Br)NO1 | COC/C=N\SC(S)C1=C(Br)NO1 | 44.0 ± 2.2